Computed activation energies (gas phase, electronic energies; from a machine-learned potential)

reaction, barrier (kcal/mol)
CC/C(C=S)=C/CP>>CCC(=C/S)/C=C/P  28.8 ± 0.6
CC/C(C=S)=C/CP>>C=C/C(=C\SP)CC  31.2 ± 0.6
CC/C(C=S)=C/CP>>CC/C(=C/S)C1CP1  41.0 ± 2.1
CC/C(C=S)=C/CP>>CCC1=CSPCC1  41.6 ± 0.6
CC/C(C=S)=C/CP>>CCC1=CCPC1S  52.8 ± 0.6
CC/C(C=S)=C/CP>>CC[C@H](C=S)[C@H]1CP1  64.4 ± 0.6
CN1SC2COC=C2N1C>>C/N=[S+]/C1COC=C1[N-]C  26.1 ± 2.1
CN1SC2COC=C2N1C>>C=NSC1COC/C1=N/C  31.2 ± 1.0
[O-]c1c[n+]#cs1>>O=C=CN=C=S  1.8 ± 2.0